Calculated reactions, lowest barriers found (electronic energies, gas phase; reactants and products apart; closed-shell steps only; from a machine-learned potential)

# C[C@@H]1[C@H](C)CNO[C@@H]1NS

| product | barrier (kcal/mol) | reaction energy (kcal/mol) |
|---|---|---|
| C[C@H]([C@H](C)C=N)[C@H](O)NS | 60 ± 2 | -25 ± 1 |
| C[C@@H]1[C@H](C)[C@H](N)O[C@@H]1NS | 77 ± 1 | -35 ± 1 |
| C=C(C)[C@@H](C)[C@@H](NS)ON | 95 ± 1 | 16 ± 1 |

# C=CC/C(=C\C)OCC

| product | barrier (kcal/mol) | reaction energy (kcal/mol) |
|---|---|---|
| C=C.C=CCC(=O)CC | 50 ± 1 | 7 ± 1 |
| C/C=C(/OCC)C1CC1 | 75 ± 1 | 5 ± 1 |

# C=N/C(CCC)=C(\C)F

| product | barrier (kcal/mol) | reaction energy (kcal/mol) |
|---|---|---|
| C=C(F)/C(CCC)=N\C | 40 ± 1 | 3 ± 1 |
| C=C=C(CCC)N=C.F | 75 ± 1 | 29 ± 1 |
| CCCC1=NCCC1F | 78 ± 1 | -19 ± 1 |

# CC=C=C(C)C#CCO

| product | barrier (kcal/mol) | reaction energy (kcal/mol) |
|---|---|---|
| C/C=C/C(C)=C=C=CO | 59 ± 1 | -12 ± 1 |
| CC#CC(C)=C=CCO | 62 ± 1 | -3 ± 1 |

# CC1=CN(C)OC1C

| product | barrier (kcal/mol) | reaction energy (kcal/mol) |
|---|---|---|
| C/N=C/[C@@]1(C)O[C@H]1C | 41 ± 2 | -17 ± 1 |
| C/N=C\C(C)C(C)=O | 49 ± 2 | -35 ± 1 |
| C=N/C=C(/C)C(C)O | 55 ± 2 | -27 ± 1 |

# CPCCCS

| product | barrier (kcal/mol) | reaction energy (kcal/mol) |
|---|---|---|
| C=CCPC.S | 72 ± 1 | 19 ± 1 |
| C=CCS.CP | 72 ± 1 | 27 ± 1 |
| C.C1CPSC1 | 74 ± 1 | -10 ± 1 |
| CPCCC=S.[H][H] | 83 ± 1 | 34 ± 1 |
| C=PC.CCS | 88 ± 2 | 23 ± 1 |

# C=C(S)[C@@H]1C[C@]1(OC)SC

| product | barrier (kcal/mol) | reaction energy (kcal/mol) |
|---|---|---|
| CO[C@]1(SC)C[C@H]1C(C)=S | 56 ± 1 | -6 ± 1 |

# C=C(N)[C@@]1(C)O[C@@H]1C

| product | barrier (kcal/mol) | reaction energy (kcal/mol) |
|---|---|---|
| CC(=O)/C(C)=C(\C)N | 58 ± 2 | -26 ± 1 |
| CC1=C(N)CC(C)O1 | 59 ± 1 | -17 ± 1 |
| C=C(N)C(=C)C(C)O | 61 ± 1 | -5 ± 1 |
| C=CC(C)(O)C(=C)N | 63 ± 1 | -5 ± 1 |
| CC(=N)[C@@]1(C)O[C@@H]1C | 67 ± 1 | -3 ± 1 |

# CC(C)(Br)C1=NNO1.ON1C=CN1

| product | barrier (kcal/mol) | reaction energy (kcal/mol) |
|---|---|---|
| CC(C)(Br)[C@@]1([C@@H]2CN(O)N2)N=NO1 | 21 ± 1 | -41 ± 1 |
| CC(C)(Br)[C@@H]1ONN1[C@H]1C=NN1O | 46 ± 1 | -13 ± 1 |

# CC(=O)CC(Br)(CO)ON

| product | barrier (kcal/mol) | reaction energy (kcal/mol) |
|---|---|---|
| Br.CC(=O)C/C(=C\O)ON | 37 ± 1 | 23 ± 1 |
| C[C@@]1(O)C[C@@](Br)(ON)CO1 | 43 ± 1 | -1 ± 1 |
| C[C@@]1(O)C[C@@](Br)(CO)ON1 | 44 ± 1 | -4 ± 1 |
| C/C(O)=C/C(Br)(CO)ON | 74 ± 1 | 9 ± 1 |
| C.NOC1(Br)COC(=O)C1 | 80 ± 1 | -1 ± 1 |

# CC1(N(S)C=O)CC1

| product | barrier (kcal/mol) | reaction energy (kcal/mol) |
|---|---|---|
| C=C(C)CO/C=N/S | 64 ± 1 | 10 ± 1 |
| C/C(CCC=O)=N\S | 66 ± 1 | -6 ± 1 |
| CC1=CC1.O/C=N/S | 72 ± 1 | 55 ± 1 |
| C=C1CC1.O/C=N\S | 74 ± 1 | 44 ± 1 |
| C=C1CC1.O=CNS | 86 ± 1 | 37 ± 1 |

# C=CC(CN)C(=C)F

| product | barrier (kcal/mol) | reaction energy (kcal/mol) |
|---|---|---|
| C=C(F)/C=C/C.C=N | 46 ± 1 | 17 ± 1 |
| C=CC(=C)C(=C)F.N | 61 ± 1 | 11 ± 1 |
| C=C(F)C1(CN)CC1 | 68 ± 1 | 4 ± 1 |
| C=C(F)[C@@H]1[C@@H](C)[C@@H]1N | 70 ± 1 | 3 ± 1 |
| NCC1=CCCC1F | 71 ± 1 | -19 ± 1 |
| C#C.C/C(F)=C\CN | 72 ± 1 | 37 ± 1 |
| C=C=C(C=C)CN.F | 74 ± 1 | 23 ± 1 |
| C=C(F)[C@@H]1CN[C@@H]1C | 76 ± 1 | 6 ± 1 |
| C=C(F)[C@@H]1CN[C@H]1C | 94 ± 1 | 4 ± 1 |